Computed reactions, easiest found (gas phase, no zero-point energy; products apart; ±0.7 kcal/mol)

# CC(C)[C@](Br)(C=S)[C@H](C)[SiH3]

| product | reaction energy (kcal/mol) | barrier (kcal/mol) |
|---|---|---|
| CC(C)[C@]1([C@H](C)[SiH2]Br)CS1 | -39.2 | 45.3 |
| C=C[SiH3].CC(C)/C(Br)=C/S | 22.2 | 47.3 |
| Br.CC(C)C(=C=S)C(C)[SiH3] | 17.8 | 47.6 |
| C=C(C)[C@](Br)(CS)[C@H](C)[SiH3] | 1.4 | 51.7 |
| CC[C@@](Br)(C=S)[C@H](C)C[SiH3] | -0.9 | 95.4 |